Isomers, calculated energies in kJ/mol (electronic energies, gas phase; best shapes found; from a machine-learned potential, ±3 kJ/mol)

| isomer | energy |
|---|---|
| C=NCC(=C=O)C1CC1 | 0 |
| O=C=C(C1CC1)N1CC1 | 79 |
| C(#CC1CC1)ON1CC1 | 329 |

| isomer | energy |
|---|---|
| CB1CC(N)=C(N)C1=N | 0 |
| C[B-]1=C(N)C(=N)C(=[NH2+])C1 | 38 |
| CB(C)C(=N)C(N)=C=N | 142 |

| isomer | energy |
|---|---|
| C=C1CCC(C)(N)C1=C | 0 |
| C=C1CC[C@@]2(N)C[C@@]12C | 19 |
| C=C(CC)C(=C)C(C)=N | 44 |

| isomer | energy |
|---|---|
| C[C@H]1CCO[C@H](C=N)C1 | 0 |
| C[C@@]12CCO[C@@H](C1)[C@@H]2N | 41 |
| CC1(C=N)C[CH-][OH+]CC1 | 340 |

| isomer | energy |
|---|---|
| C[C@@H]1CCSB[C@H](C)C1 | 0 |
| CC1CC[S+]2[BH2-]C2(C)C1 | 72 |
| C=C1[BH2-][SH+]CCC(C)C1 | 154 |
| C=C1[BH2-][S+]1CCC(C)C | 187 |

| isomer | energy |
|---|---|
| CCCC#CC(C)N | 0 |
| CCC/C=C1/NC1C | 34 |
| CCC=C=[C-]C(C)[NH3+] | 244 |